C[Si](C)(Cl)CS with 8 partners: lowest calculated barriers found (gas phase, no zero-point energy; reactants and products apart; closed-shell steps only; ±0.7 kcal/mol)

methylenetrimethylphosphorane: C.C=P(C)(C)SC[Si](C)(C)Cl, barrier 54 kcal/mol, ΔE -16 kcal/mol
N,N-dimethylvinylamine: CC(SC[Si](C)(C)Cl)N(C)C, barrier 20 kcal/mol, ΔE -20 kcal/mol
pyridine: C[Si](C)(Cl)CSC1C=CN=CC1, barrier 58 kcal/mol, ΔE 10 kcal/mol
nitrone: CN(O)CC(S)[Si](C)(C)Cl, barrier 38 kcal/mol, ΔE -21 kcal/mol
methyl hydroperoxide: CO.C[Si](C)(Cl)C[SH]=O, barrier 35 kcal/mol, ΔE -37 kcal/mol
methylamine: C.CN[Si](C)(Cl)CS, barrier 56 kcal/mol, ΔE -18 kcal/mol
silane: C[SiH](C)CS.[SiH3]Cl, barrier 48 kcal/mol, ΔE 6 kcal/mol
furan: C[Si](C)(Cl)CSC1C=COC1, barrier 45 kcal/mol, ΔE -5 kcal/mol